Computed reactions, easiest found (gas phase, no zero-point energy; products apart; closed-shell steps only; from a machine-learned potential)

C=NOC(=O)Cc1ccc(C#N)cc1
  C#N.N#Cc1ccc(CC(=O)O)cc1   activation energy 144 ± 4 kJ/mol, ΔE -135 ± 4 kJ/mol
  C=NO/C(O)=C/c1ccc(C#N)cc1   activation energy 300 ± 4 kJ/mol, ΔE +63 ± 4 kJ/mol


CC/C=N/OC(=O)Cc1ccccc1
  CCC#N.O=C(O)Cc1ccccc1   activation energy 145 ± 4 kJ/mol, ΔE -150 ± 4 kJ/mol


N#Cc1ccc(CC(=O)O/N=C/C(=O)O)cc1
  N#CC(=O)O.N#Cc1ccc(CC(=O)O)cc1   activation energy 148 ± 5 kJ/mol, ΔE -115 ± 5 kJ/mol


C=NOC(=O)Cc1ccncc1
  C#N.O=C(O)Cc1ccncc1   activation energy 227 ± 4 kJ/mol, ΔE -136 ± 4 kJ/mol


O=C(C[SiH3])O/N=C/B(O)O
  N#CB(O)O.O=C(O)C[SiH3]   activation energy 134 ± 3 kJ/mol, ΔE -152 ± 3 kJ/mol
  C#N.O=C(C[SiH3])OB(O)O   activation energy 231 ± 3 kJ/mol, ΔE -219 ± 3 kJ/mol
  OB(O)/C=N/O/C(O)=C/[SiH3]   activation energy 279 ± 3 kJ/mol, ΔE +91 ± 3 kJ/mol


C=NOC(=O)CCCl
  C#N.O=C(O)CCCl   activation energy 145 ± 2 kJ/mol, ΔE -138 ± 2 kJ/mol
  C=CC(=O)ON=C.Cl   activation energy 256 ± 2 kJ/mol, ΔE +76 ± 2 kJ/mol
  C=NO/C(O)=C\CCl   activation energy 305 ± 2 kJ/mol, ΔE +85 ± 2 kJ/mol
  CN=O.O=C=CCCl   activation energy 332 ± 2 kJ/mol, ΔE +199 ± 2 kJ/mol


CCC(=O)O/N=C/c1ccc(Cl)cc1
  CC=C=O.O/N=C/c1ccc(Cl)cc1   activation energy 309 ± 4 kJ/mol, ΔE +149 ± 4 kJ/mol
  CC=C=O.O=NCc1ccc(Cl)cc1   activation energy 337 ± 4 kJ/mol, ΔE +228 ± 4 kJ/mol


O=C(CC1CCC1)O/N=C/CCl
  N#CCCl.O=C(O)CC1CCC1   activation energy 160 ± 4 kJ/mol, ΔE -128 ± 4 kJ/mol
  C=CC(C)CC(=O)O/N=C/CCl   activation energy 344 ± 9 kJ/mol, ΔE -17 ± 4 kJ/mol


CC(=O)O/N=C/Br
  CC(=O)O.N#CBr   activation energy 154 ± 2 kJ/mol, ΔE -118 ± 2 kJ/mol


CP(C)/C=N/OC(=O)CC1CCC1
  CP(C)/C=N/O.O=C=CC1CCC1   activation energy 310 ± 4 kJ/mol, ΔE +146 ± 4 kJ/mol


CC(=O)O/N=C\O
  CC(=O)O/C=N\O   activation energy 184 ± 2 kJ/mol, ΔE +21 ± 2 kJ/mol
  CC(=O)ON[C]O   activation energy 303 ± 2 kJ/mol, ΔE +129 ± 2 kJ/mol
  C=C(O)O/N=C\O   activation energy 314 ± 2 kJ/mol, ΔE +96 ± 2 kJ/mol


CCCC(=O)O/N=C/CCO
  CCCC(=O)O.N#CCCO   activation energy 155 ± 3 kJ/mol, ΔE -149 ± 3 kJ/mol
  C=CNOC(=O)CCC.C=O   activation energy 177 ± 3 kJ/mol, ΔE +116 ± 3 kJ/mol
  CCCC(=O)ONC1CCO1   activation energy 269 ± 3 kJ/mol, ΔE +51 ± 3 kJ/mol
  CCCC(=O)ON/C=C/CO   activation energy 287 ± 3 kJ/mol, ΔE +40 ± 3 kJ/mol
  CC/C=C(/O)O/N=C/CCO   activation energy 313 ± 3 kJ/mol, ΔE +98 ± 3 kJ/mol